Calculated relative energies of isomers, kJ/mol (gas phase, no zero-point energy; best shapes found; machine-learned potential, ±3 kJ/mol)

isomer,energy
CCSC1=CC(Cl)=CCC1,0
CCSC1C=CC=C(Cl)C1,2
CCSC1C=C(Cl)C=CC1,13
C=C/C=C(Cl)\C=C\SCC,74